Calculated reactions, lowest barriers found (gas phase, no zero-point energy; closed-shell steps only; ±0.6 kcal/mol)

# CC1(CN)CONC1=O
* CC1(CN)CON=C1O, barrier 53.2 kcal/mol   ΔE +4.8 kcal/mol  ([1,3] hydrogen shift)
* CC1(CON)CNC1=O, barrier 62.0 kcal/mol   ΔE +12.6 kcal/mol
* C[C@@]12CN[C@]1(O)NOC2, barrier 62.6 kcal/mol   ΔE +17.4 kcal/mol